Calculated relative energies of isomers, kcal/mol (electronic energies, gas phase; best shapes found; from a machine-learned potential)

C=CC(C=C=O)CCl  0
O=C1C[C@H]2[C@@H](CCl)[C@@H]12  4 ± 1
OC1=CC(/C=C/Cl)C1  10 ± 1
OC1=C[C@H]2[C@@H](CCl)[C@@H]12  27 ± 1
OC1=C2[C@H](CCl)[C@@H]2C1  56 ± 1

CC(S)(C=S)[SiH2]Cl  0
CC([SiH3])(S)C(=S)Cl  36 ± 1
C[C@]1([SiH3])S[C@@]1(S)Cl  41 ± 1

C#C/C(=C/C)OCF  0
C/C=C1C=C/1OCF  25 ± 1
C#C[C-](CC)/[O+]=C/F  49 ± 2

[OH+]=CCc1ccc(C(F)(F)F)cc1  0
C/[O+]=C\c1ccc(C(F)(F)F)cc1  3 ± 1
OC[CH+]c1ccc(C(F)(F)F)cc1  10 ± 1
[OH2+]/C=C/c1ccc(C(F)(F)F)cc1  22 ± 1
OCC1=C2[CH+]C=C(C(F)(F)F)CC21  75 ± 1

N/C(=C\CF)CC=O  0
C=C(N)/C(=C/O)CF  6 ± 1
C=C1[C@H](O)C[C@@]1(N)F  13 ± 1
NC1=C(CF)C(O)C1  14 ± 1
CC(O)C(=C=N)CF  15 ± 1

CC1C=C(C(=O)Cl)C(=O)O1  0
O=C(Cl)C1=C(O)OCC=C1  7 ± 1
C=C/C=C(\C(=O)O)C(=O)Cl  9 ± 1
O=C=C(/C=C\CO)C(=O)Cl  31 ± 1
C=C=CC(C(=O)Cl)=C(O)O  32 ± 1